Easiest reactions found, calculated (electronic energies, gas phase; products apart; from a machine-learned potential, ±0.6 kcal/mol)

reaction, barrier, reaction energy (kcal/mol)
N[C@](F)(Cl)[C@@]12C[C@@H]1C2 -> Cl.N=C(F)[C@@]12C[C@@H]1C2 | 23.4 | 9.3
N[C@](F)(Cl)[C@@]12C[C@@H]1C2 -> F.N=C(Cl)[C@@]12C[C@@H]1C2 | 38.2 | 7.3
N[C@](F)(Cl)[C@@]12C[C@@H]1C2 -> C=CC(=C)C(N)(F)Cl | 45.7 | -23.5
N[C@](F)(Cl)[C@@]12C[C@@H]1C2 -> N/C(F)=C1\CC1CCl | 53.4 | -5.0